Calculated reactions, lowest barriers found (electronic energies, gas phase; products apart; closed-shell steps only)

Start: C/C(O)=C(\O)S

| product | barrier (kcal/mol) | reaction energy (kcal/mol) | kind |
|---|---|---|---|
| CC(O)=C=S.O | 44.9 ± 0.4 | +23.9 ± 0.4 | loss of water |
| CC(=O)C(O)=S.[H][H] | 56.9 ± 0.4 | +12.0 ± 0.4 | loss of hydrogen |
| CC(O)=C=O.S | 59.4 ± 0.4 | +27.9 ± 0.4 | loss of hydrogen sulfide |
| C=C(O)C(=O)S.[H][H] | 65.7 ± 0.5 | +17.2 ± 0.4 | loss of hydrogen |
| C=C(O)C(O)=S.[H][H] | 67.5 ± 0.4 | +18.4 ± 0.4 | loss of hydrogen |
| C.O=C=C(O)S | 97.2 ± 0.4 | +26.9 ± 0.4 | loss of methane |

Start: CC1=C(Cl)N2CC12

| product | barrier (kcal/mol) | reaction energy (kcal/mol) | kind |
|---|---|---|---|
| C[C@@]12C[C@@H]1N=C2Cl | 25.0 ± 0.5 | -8.8 ± 0.5 | [1,3] shift of a group |
| CC1=CCN=C1Cl | 27.9 ± 2.1 | -55.4 ± 0.5 | ring opening |
| CC1C=CN=C1Cl | 70.4 ± 0.6 | -50.3 ± 0.5 |  |
| CC1=CC=NC1Cl | 75.9 ± 0.6 | -50.5 ± 0.5 |  |

Start: C=NOC1(O)CSCO1

| product | barrier (kcal/mol) | reaction energy (kcal/mol) | kind |
|---|---|---|---|
| C=NO.O=C1CSCO1 | 41.7 ± 0.6 | +5.4 ± 0.6 |  |
| C=NOC(=O)CSCO | 42.3 ± 0.6 | +0.4 ± 0.6 |  |
| CN=O.O=C1CSCO1 | 46.9 ± 0.7 | +18.3 ± 0.6 |  |
| CN=O.OC1=CSCO1 | 63.6 ± 0.6 | +42.6 ± 0.7 |  |
| C=NOC1=CSCO1.O | 69.8 ± 0.7 | +33.5 ± 0.6 | loss of water |
| C=NOC(=O)OCSC | 76.4 ± 0.6 | -3.5 ± 0.6 |  |